Computed activation energies (gas phase, no zero-point energy; closed-shell steps only; from a machine-learned potential, ±0.02 eV)

C[Si](C)(C)O/C=C/Br

| product | barrier (eV) | kind |
|---|---|---|
| C=[Si](C)C.O=CCBr | 2.91 |  |
| C[SiH](C)C.O=C=CBr | 3.05 |  |
| Br.C#CO[Si](C)(C)C | 3.38 | loss of hydrogen bromide |
| C[Si](C)(C)[OH+]/C=[C-]/Br | 3.38 | [1,3] hydrogen shift |